Computed reactant, transition state and product (gas phase, electronic energies; ±0.7 kcal/mol)

C=C1NCC(=O)C(=O)N1 → C=C1N=C(O)C(=O)CN1 ([1,3] hydrogen shift)

Reactant (Å):
C 2.07 1.13 -0.22
C 0.96 0.39 -0.15
N 0.51 -0.27 1.00
C -0.93 -0.27 1.23
C -1.61 -0.91 0.04
O -2.61 -1.57 0.13
C -0.98 -0.61 -1.33
O -1.51 -0.92 -2.36
N 0.17 0.13 -1.27
H 2.41 1.52 -1.17
H 2.66 1.32 0.66
H 1.04 -0.00 1.81
H -1.34 0.74 1.35
H -1.16 -0.85 2.12
H 0.53 0.43 -2.17

Transition state (Å), 45.3 kcal/mol above it:
C 2.11 1.17 -0.18
C 1.00 0.42 -0.11
N 0.54 -0.23 1.04
C -0.90 -0.28 1.25
C -1.59 -0.90 0.05
O -2.61 -1.53 0.09
C -0.89 -0.54 -1.24
O -1.26 -0.73 -2.44
N 0.23 0.14 -1.24
H 2.44 1.55 -1.13
H 2.69 1.38 0.70
H 1.04 0.06 1.86
H -1.36 0.71 1.40
H -1.12 -0.90 2.12
H -0.10 -0.05 -2.51

Product (Å), at 7.3 kcal/mol:
C 2.11 1.26 -0.03
C 1.04 0.44 -0.03
N 0.58 -0.25 1.09
C -0.86 -0.30 1.26
C -1.48 -0.82 -0.01
O -2.54 -1.40 -0.05
C -0.71 -0.46 -1.24
O -1.32 -0.79 -2.39
N 0.40 0.18 -1.24
H 2.47 1.65 -0.96
H 2.62 1.50 0.89
H 1.07 0.02 1.93
H -1.31 0.68 1.47
H -1.12 -0.97 2.07
H -0.73 -0.49 -3.10

Bond lengths, start to saddle to product (Å; atoms in order): N9–H15 1.01, 1.32, 2.27; O8–H15 2.46, 1.35, 0.97